Calculated reactions and barriers (electronic energies, gas phase; products apart; machine-learned potential, ±2 kcal/mol)

reactant: NC(O)/C(N=[O:2])=N/[CH3:1]
product: NC(O)/C(N=[CH2:1])=N/[OH:2]
bonds: broken C1–H3; formed O2–H3
reaction energy: -17.8 kcal/mol
barrier: 23.9 kcal/mol

reactant: C/N=[C:1](\N=[O:2])[CH:3](N)[OH:4]
product: CN=[C:1]=N[OH:2].N[CH:3]=[O:4]
bonds: broken C1–C3, O4–H5; formed O2–H5
reaction energy: -5.7 kcal/mol
barrier: 31.5 kcal/mol

reactant: C/N=C(\N=O)[CH:1]([NH2:2])[OH:3]
product: C/N=C(\N=O)[CH:1]=[NH:2].[OH2:3]
bonds: broken C1–O3, N2–H4; formed O3–H4
reaction energy: 16.2 kcal/mol
barrier: 58.0 kcal/mol